Easiest reactions found, calculated (gas phase, electronic energies; relative to separate molecules; products apart, ions in contact; closed-shell steps only)

# COCO/C(C)=[NH+]\C1CO1
* COCOC(C)=[N+]=CCO, barrier 163 ± 3 kJ/mol   ΔE -3 ± 3 kJ/mol
* COCO/C(C)=[NH+]\CC=O, barrier 238 ± 9 kJ/mol   ΔE -104 ± 3 kJ/mol
* C/C=[NH+]/C1CO1.C=O.C=O, barrier 245 ± 3 kJ/mol   ΔE +128 ± 3 kJ/mol
* COCO/C(C)=[NH+]\C(C)=O, barrier 258 ± 9 kJ/mol   ΔE -124 ± 3 kJ/mol
* C=O.CO/C(C)=[NH+]\C1CO1, barrier 290 ± 3 kJ/mol   ΔE +28 ± 3 kJ/mol  (loss of formaldehyde)
* C=O.CC(=O)[NH+](C)C1CO1, barrier 326 ± 3 kJ/mol   ΔE +32 ± 3 kJ/mol  (loss of formaldehyde)
* C/C(COCO)=[NH+]/C1CO1, barrier 434 ± 3 kJ/mol   ΔE +13 ± 3 kJ/mol

# C=[O+][O-].O=C(O)C[SiH3]
* OC1(C[SiH3])OCOO1, barrier 2 ± 2 kJ/mol   ΔE -171 ± 2 kJ/mol  ([3+2] cycloaddition)
* OOCO/C(O)=C\[SiH3], barrier 32 ± 2 kJ/mol   ΔE -82 ± 2 kJ/mol  (addition)
* C=O.O=C(O)CO[SiH3], barrier 37 ± 2 kJ/mol   ΔE -441 ± 2 kJ/mol
* O=C(C[SiH3])OOCO, barrier 73 ± 2 kJ/mol   ΔE -200 ± 2 kJ/mol
* O=C(O)C([SiH3])COO, barrier 79 ± 2 kJ/mol   ΔE -210 ± 2 kJ/mol  (addition)
* C=O.OC1(C[SiH3])OO1, barrier 87 ± 3 kJ/mol   ΔE -58 ± 2 kJ/mol

# ClCC1=C2CC1CNO2
* C=N.O=C1CC=C1CCl, barrier 2 ± 3 kJ/mol   ΔE -290 ± 3 kJ/mol  (retro-[4+2] cycloaddition)

# CCB/C(=N\C)C(N)N(C)N
* C=NC(N)/C(BCC)=N/C.N, barrier 285 ± 9 kJ/mol   ΔE -39 ± 3 kJ/mol  (loss of ammonia)